Calculated reaction energies (electronic energies, gas phase; products apart; ±2 kJ/mol)

product, reaction energy (kJ/mol)

Start: CC1(OCN)COC1
C=N.CC1(O)COC1	72
C=C(C)OCN.C=O	17  (retro-[2+2] cycloaddition)
C=C1COC1.NCO	91


Start: C[C@@]12C[C@@H](C=N1)O2
CC1=N[C@@H]2C[C@@H]2O1	-95  ([1,3] shift of a group)
C=C(C)/N=C\C=O	-59
CC(=O)CC1C=N1	-5
C=C1CC(C=N)O1	-17